[1,3] shift of a group, calculated barrier and reaction energy (electronic energies, gas phase; closed-shell steps only; from a machine-learned potential)

barrier, reaction energy in eV
C=C1O[C@H](C)NC[C@H]1C>>C[C@H]1CC(=O)[C@H](C)CN1  1.90 ± 0.03  -0.66 ± 0.03
OC#CC#CNO>>N=C=C(O)C#CO  1.81 ± 0.09  -1.73 ± 0.02
CCC1=C[C@H]2O[C@@H]12>>CC[C@]12C=C[C@H]1O2  0.77 ± 0.01  -0.03 ± 0.01
CC(C)(O)C(=S)OCO>>CC(C)=C(OCO)SO  3.47 ± 0.03  1.12 ± 0.03
C=C1CC=C(Cl)O1>>C=C1CC1C(=O)Cl  2.72 ± 0.02  0.38 ± 0.02
CSSNC=S>>CSSSC=N  1.58 ± 0.02  -0.23 ± 0.02
O=C1OCC[SiH](Br)S1>>S=C1OCC[SiH](Br)O1  1.82 ± 0.02  0.07 ± 0.02
FC#CN(Br)C1CC1>>FC(Br)=C=NC1CC1  1.27 ± 0.09  -1.85 ± 0.02
COC(C)(CS)N=C=S>>COC(=S)/N=C(/C)CS  2.05 ± 0.03  0.11 ± 0.03
C/N=C(\C)SC=S>>CC(=S)N(C)C=S  0.92 ± 0.02  -0.57 ± 0.02